Loss of methanethiol, calculated reaction energy (gas phase, no zero-point energy; products apart; closed-shell steps only; from a machine-learned potential, ±0.6 kcal/mol)

reaction energy in kcal/mol
CSC(S)(CS)CBr → CS.S=C(CS)CBr: +18
CC=C=C(Br)C(O)(Cl)SC → CC=C=C(Br)C(=O)Cl.CS: +3
CCCOC(O)SC → CCCOC=O.CS: -2
C=C(C)C(CO)SC → C=C(C)/C=C/O.CS: +17
CSC(S)(CS)CBr → CS.SC/C(S)=C/Br: +21
CCC1(SC)CN1 → CCC1=NC1.CS: +28
CCCC#CC(C)SC → CC=C=C=CCC.CS: +30
CSC(S)(CS)CBr → CS.CSC(=S)CBr: +12
CC#CC(C)(S)CS → CC#CC(C)=S.CS: +19